Calculated start, saddle point and product (gas phase, electronic energies; from a machine-learned potential, ±3 kJ/mol)

CCSC(=O)N(N)CNO → C=NO.CCS/C(O)=N/N

Start (Å)
C 0.9 -1.7 -2.8
C -0.1 -2.0 -1.7
S 0.3 -1.3 -0.1
C -0.1 0.4 -0.4
O -0.6 0.8 -1.5
N 0.1 1.2 0.6
N -0.2 2.6 0.5
C 0.5 0.8 2.0
N -0.5 0.2 2.8
O -1.6 1.2 2.7
H 1.9 -2.2 -2.5
H 0.6 -2.2 -3.7
H 1.1 -0.7 -2.9
H -1.1 -1.6 -2.0
H -0.3 -3.1 -1.6
H -0.1 2.8 -0.5
H -1.2 2.6 0.7
H 0.9 1.7 2.4
H 1.3 0.0 1.9
H -0.9 -0.6 2.3
H -1.8 1.4 3.7

Saddle point (Å), 197 kJ/mol above the start
C 0.7 -1.9 -2.7
C 0.4 -2.1 -1.3
S 1.4 -1.1 -0.2
C 0.4 0.4 -0.2
O -0.8 0.4 -0.5
N 1.0 1.4 0.4
N 0.3 2.6 0.4
C -0.1 0.5 2.4
N -1.3 0.7 2.0
O -1.9 1.9 2.4
H 1.8 -2.2 -2.9
H 0.1 -2.6 -3.4
H 0.5 -0.9 -3.0
H -0.7 -1.9 -1.1
H 0.5 -3.2 -1.0
H 0.9 3.3 0.3
H -0.4 2.5 -0.3
H 0.3 1.1 3.1
H 0.4 -0.4 2.1
H -1.5 0.4 0.9
H -2.8 1.6 2.6

Product (Å), 79 kJ/mol from the start
C 0.3 -1.5 -2.1
C 0.4 -1.6 -0.6
S 1.6 -0.5 0.1
C 0.9 1.0 -0.4
O -0.3 1.4 -0.0
N 1.6 1.8 -1.2
N 1.1 3.0 -1.4
C -0.8 -0.8 3.0
N -1.3 -0.0 2.2
O -2.6 0.3 2.6
H 1.3 -1.7 -2.6
H -0.4 -2.3 -2.5
H -0.0 -0.6 -2.4
H -0.6 -1.5 -0.1
H 0.8 -2.6 -0.3
H 1.4 3.4 -2.3
H 0.1 3.0 -1.4
H -1.3 -1.2 3.9
H 0.3 -1.1 2.8
H -0.6 0.8 0.7
H -2.9 0.9 1.9

Bond lengths, start to saddle to product (Å; atoms in order): N6–C8 1.45, 2.45, 5.47; N9–H20 1.02, 1.08, 1.84; O5–H20 4.01, 1.62, 0.98